Isomers by computed energy, kJ/mol (gas phase, no zero-point energy; best shapes found)

O=C(NCO)NB(O)O  0
N=C(NCO)OB(O)O  62 ± 3
OB(O)NC1(O)NCO1  161 ± 3

---

CC=C=NC(=O)NCCO  0
CC#CNC(=O)NCCO  29 ± 3
CC#C/N=C(/O)NCCO  67 ± 3
CC#C/N=C(\[O-])[NH2+]CCO  125 ± 3

---

NC(=O)NCF  0
N/C(O)=N\CF  59 ± 2
N=C(O)NCF  63 ± 2

---

N=C1CNC(=O)N1  0
N#CCNC(N)=O  31 ± 2
N#CC/N=C(\N)O  82 ± 2
N=C1CNC(=N)O1  88 ± 2
N#CCNC(=N)O  98 ± 2
N#CC/N=C(/[NH3+])[O-]  162 ± 2

---

[CH2+]/C(C)=C\[C@@H]1C[C@@H]1C  0
[CH2+]/C(C)=C\C1CCC1  41 ± 1
C=C(C)C[C@@H]1C[C@@H]1[CH2+]  52 ± 1
C[C+](C)[C@@H]1[C@H]2[C@@H](C)[C@@H]12  97 ± 1

---

CS(=O)COc1ccccc1  0
[CH2-][S+](O)COc1ccccc1  122 ± 3
O=S1COC2=CC(C=CC2)C1  185 ± 3

---

C[C@@H]1N[C@@H](N)C(C)(C)O1  0
CC(C)=C(N)NC(C)O  23 ± 3
C/C=N/C(N)C(C)(C)O  26 ± 3
C/C=N\C(N)C(C)(C)O  32 ± 3
C=CNC(N)C(C)(C)O  47 ± 3
CC(N)OC(C)(C)C=N  50 ± 3

---

CCCC(C=O)CCC(=O)Cl  0
CC/C=C(/CO)CCC(=O)Cl  34 ± 3
CCC/C(=C/CC(=O)Cl)CO  37 ± 3
CCC/C(=C\CC(=O)Cl)CO  37 ± 3
CC/C=C(\CO)CCC(=O)Cl  40 ± 3
CCCC1(CCC(=O)Cl)CO1  72 ± 3

---

COCNC(=O)NOC(F)(F)F  0
COCN/C(O)=N\OC(F)(F)F  34 ± 4
COC/N=C(/O)NOC(F)(F)F  73 ± 4
COC[NH2+]/C([O-])=N/OC(F)(F)F  111 ± 4

---

O/C=C(\CO)CN=S  0
O/C=C1\CON(S)C1  66 ± 9
C=C(CN=O)C(O)S  76 ± 9